Calculated reaction path (gas phase, no zero-point energy; ±0.03 eV)

C/C(=C\N(C)N)SC(C)(C)Cl → C=C(C)Cl.CC(=S)CN(C)N

26
reactant, positions in Å
C 0.444 1.936 -0.161
C 0.085 0.619 -0.791
C 0.957 -0.390 -0.976
N 2.293 -0.414 -0.567
C 2.992 -1.649 -0.877
N 2.491 0.027 0.768
S -1.507 0.397 -1.524
C -2.567 0.001 -0.080
C -2.104 -1.244 0.647
C -2.742 1.180 0.855
Cl -4.164 -0.348 -0.840
H 1.467 2.207 -0.419
H -0.233 2.710 -0.517
H 0.394 1.899 0.927
H 0.642 -1.253 -1.549
H 2.815 -1.915 -1.916
H 2.664 -2.478 -0.234
H 4.061 -1.500 -0.737
H 3.429 0.397 0.832
H 2.435 -0.775 1.393
H -1.120 -1.064 1.081
H -2.038 -2.086 -0.038
H -2.804 -1.484 1.446
H -3.451 0.927 1.644
H -1.785 1.426 1.312
H -3.109 2.047 0.312

26
transition state, 2.12 eV above the reactant
C 0.726 2.194 -0.435
C 0.121 1.004 -1.112
C 0.690 -0.293 -0.965
N 1.963 -0.486 -0.345
C 2.490 -1.822 -0.562
N 1.897 -0.153 1.041
S -1.414 1.016 -1.752
C -2.464 -0.243 0.097
C -1.462 -1.100 0.550
C -2.906 0.946 0.901
Cl -3.729 -0.948 -0.882
H 1.807 2.202 -0.581
H 0.285 3.106 -0.828
H 0.553 2.146 0.641
H 0.512 -0.962 -1.800
H 2.547 -2.023 -1.630
H 1.866 -2.593 -0.087
H 3.494 -1.880 -0.145
H 2.829 0.112 1.333
H 1.640 -0.984 1.573
H -0.292 -0.764 -0.175
H -1.538 -2.150 0.299
H -1.036 -0.866 1.519
H -3.581 0.617 1.694
H -2.036 1.420 1.354
H -3.419 1.678 0.285

26
product, 0.74 eV relative to the reactant
C 1.004 2.308 -1.248
C 0.145 1.108 -1.478
C 0.851 -0.226 -1.487
N 1.951 -0.293 -0.542
C 2.675 -1.545 -0.698
N 1.386 -0.174 0.765
S -1.445 1.189 -1.785
C -2.834 -0.670 1.262
C -1.895 -1.496 1.716
C -2.965 0.778 1.591
Cl -4.067 -1.273 0.195
H 1.867 2.279 -1.916
H 0.439 3.221 -1.399
H 1.396 2.269 -0.231
H 1.269 -0.363 -2.489
H 3.107 -1.595 -1.697
H 2.023 -2.417 -0.548
H 3.483 -1.583 0.030
H 2.154 -0.055 1.413
H 0.909 -1.045 1.013
H 0.114 -1.024 -1.323
H -1.875 -2.538 1.439
H -1.142 -1.114 2.388
H -3.912 0.965 2.097
H -2.145 1.087 2.236
H -2.946 1.377 0.682

Changing bonds at start, saddle and product (Å; atoms numbered as listed): S7–C8 1.84, 2.47, 3.83; C9–H21 1.09, 1.42, 3.67; C3–H21 3.00, 1.34, 1.10


CN1CC1C(=N)OC(=O)N=O → CN1CC1C#N.O=NC(=O)O

18
reactant, positions in Å
C -0.551 0.365 -2.685
N 0.081 0.111 -1.398
C 0.161 -1.289 -1.023
C -0.840 -0.392 -0.381
C -0.677 0.115 0.996
N -1.646 0.401 1.738
O 0.699 0.188 1.309
C 1.132 0.738 2.435
O 0.529 1.230 3.338
N 2.634 0.723 2.485
O 3.084 -0.347 2.167
H 0.207 0.313 -3.463
H -0.982 1.363 -2.681
H -1.340 -0.361 -2.916
H -0.235 -2.019 -1.718
H 1.047 -1.575 -0.476
H -1.878 -0.513 -0.655
H -1.361 0.729 2.655

18
transition state, 0.94 eV above the reactant
C -0.704 0.379 -2.746
N -0.076 0.160 -1.449
C 0.058 -1.226 -1.049
C -0.989 -0.361 -0.441
C -0.911 0.188 0.902
N -1.463 0.642 1.847
O 1.008 0.063 1.257
C 1.270 0.528 2.385
O 0.510 0.991 3.260
N 2.731 0.588 2.784
O 3.315 -0.415 2.462
H 0.070 0.357 -3.509
H -1.174 1.360 -2.752
H -1.458 -0.380 -2.984
H -0.311 -1.983 -1.731
H 0.938 -1.462 -0.474
H -2.020 -0.539 -0.729
H -0.729 0.890 2.693

18
product, -0.33 eV relative to the reactant
C -1.146 0.532 -2.969
N -0.534 0.480 -1.648
C -0.180 -0.847 -1.184
C -1.381 -0.147 -0.638
C -1.318 0.429 0.682
N -1.232 0.864 1.748
O 1.663 -0.596 1.647
C 1.838 -0.049 2.695
O 1.025 0.715 3.385
N 3.145 -0.146 3.490
O 3.934 -0.831 2.905
H -0.356 0.606 -3.713
H -1.775 1.417 -3.037
H -1.752 -0.357 -3.186
H -0.388 -1.681 -1.844
H 0.702 -0.915 -0.568
H -2.357 -0.506 -0.935
H 0.177 0.812 2.899

Bond lengths, start to saddle to product (Å; atoms in order): C5–O7 1.41, 1.96, 3.30; N6–H18 1.01, 1.15, 1.82; O9–H18 2.07, 1.37, 0.98


NC(=O)C(CO)CO → N=C(O)C(CO)CO ([1,3] hydrogen shift)

17
reactant, positions in Å
O 2.149 -0.947 -1.294
C 1.339 -1.087 -0.153
C 0.030 -0.308 -0.263
C -0.864 -0.620 0.927
O -2.195 -0.190 0.632
C 0.321 1.182 -0.409
N -0.749 1.998 -0.329
O 1.454 1.606 -0.603
H 2.343 -0.003 -1.344
H 1.873 -0.771 0.750
H 1.112 -2.148 -0.056
H -0.489 -0.634 -1.168
H -0.852 -1.696 1.107
H -0.491 -0.115 1.823
H -2.752 -0.383 1.388
H -1.655 1.626 -0.104
H -0.598 2.987 -0.418

17
transition state, 2.05 eV above the reactant
O 2.189 -0.800 -1.202
C 1.364 -0.978 -0.079
C -0.017 -0.345 -0.259
C -0.944 -0.736 0.879
O -2.257 -0.285 0.574
C 0.095 1.144 -0.395
N -0.792 2.073 -0.213
O 1.199 1.735 -0.744
H 2.287 0.153 -1.316
H 1.833 -0.579 0.826
H 1.243 -2.053 0.051
H -0.443 -0.721 -1.193
H -0.928 -1.823 0.985
H -0.592 -0.292 1.815
H -2.844 -0.558 1.281
H -1.745 1.871 0.047
H 0.329 2.694 -0.574

17
product, 0.70 eV relative to the reactant
O 2.118 -0.801 -1.243
C 1.320 -0.891 -0.085
C -0.065 -0.262 -0.253
C -0.983 -0.747 0.858
O -2.328 -0.418 0.530
C -0.021 1.252 -0.312
N -0.946 2.083 -0.090
O 1.207 1.723 -0.664
H 2.273 0.133 -1.400
H 1.827 -0.453 0.780
H 1.194 -1.956 0.108
H -0.469 -0.618 -1.204
H -0.874 -1.830 0.953
H -0.695 -0.285 1.807
H -2.893 -0.708 1.248
H -1.805 1.596 0.145
H 1.114 2.684 -0.693

Changing bonds at start, saddle and product (Å; atoms numbered as listed): N7–H17 1.00, 1.33, 2.23; O8–H17 2.48, 1.31, 0.97